[3,3] sigmatropic shift, calculated (electronic energies, gas phase; closed-shell steps only; from a machine-learned potential)

(barrier, reaction energy; kcal/mol)
O=CCC/C=C/O>>C=COC(O)C=C  45 ± 1  +15 ± 1
C=CCC(Cl)C(=C)F>>C=CCC/C(F)=C\Cl  36 ± 1  +2 ± 1
C=[N+]1[BH2-][C@@](C)(C2=C[C@H]2C)C1>>C=[N+]1[BH2-]C(C)=C2[C@@H](C1)[C@H]2C  30 ± 1  -24 ± 1
C=C(N)C(=S)OC#CCl>>NC(=C=S)CC(Cl)=C=O  35 ± 1  -23 ± 1
C=NC(Cl)C(=O)C=O>>O=C=COC/N=C\Cl  51 ± 1  +22 ± 1
C#CN(C=C)SC(=O)F>>C#C/N=C\COC(F)=S  45 ± 1  +3 ± 1
CC(C)=CCCC=O>>C=COC(C)(C)C=C  45 ± 1  +17 ± 1
C/C=C/OOC(=O)CC>>CCC(=O)OC(C)C=O  14 ± 2  -70 ± 1
C[SiH2]C(C=O)N(C)C#N>>CN=C=NO/C=C\[SiH2]C  69 ± 1  +53 ± 1
C=C1CC1(N=O)OC>>C=C1CON=C1OC  36 ± 1  -49 ± 1